Loss of hydrogen: 15 computed examples (electronic energies, gas phase; relative to separate molecules; products apart, ions in contact; closed-shell steps only)

reaction energy, barrier in kcal/mol
CCO.OCO>>CCO.O=CO.[H][H]  10.2 ± 0.2  51.5 ± 0.2
Cl.OCCO>>Cl.O=CCO.[H][H]  24.5 ± 0.3  53.7 ± 0.4
NN.OCS>>NN.O=CS.[H][H]  19.7 ± 0.3  54.0 ± 0.4
C/C(S)=C(/O)CCCCN>>CC(=S)C(=O)CCCCN.[H][H]  26.2 ± 0.7  62.5 ± 0.7
OC[SiH3]>>C1O[SiH2]1.[H][H]  21.3 ± 0.2  62.9 ± 0.2
CO.NO>>C=O.NO.[H][H]  29.2 ± 0.3  64.2 ± 0.3
Cl.OCO>>Cl.O[C]O.[H][H]  52.6 ± 0.3  68.8 ± 0.3
CC#CC(C)(N)[SiH3]>>CC#CC1(C)N[SiH2]1.[H][H]  32.3 ± 0.5  76.1 ± 0.5
CC[C@@H]([C@@H](C)Br)C(C)(C)[SiH3]>>C[C@@H](Br)[C@@H]1CC[SiH2]C1(C)C.[H][H]  9.4 ± 0.7  76.4 ± 0.7
O=C1CC[NH2+]1>>O=C1CC=[NH+]1.[H][H]  39.7 ± 0.4  81.7 ± 0.4
OCB(O)O>>O=CB(O)O.[H][H]  30.2 ± 0.3  93.9 ± 0.4
OC[SiH](O)O>>O=C[SiH](O)O.[H][H]  30.6 ± 0.3  94.8 ± 0.4
OC[SiH3]>>O=C[SiH3].[H][H]  29.4 ± 0.2  94.9 ± 0.2
COC(=S)CCO>>COC(=S)CC=O.[H][H]  28.0 ± 0.5  101.3 ± 0.6
CC(C)(C)CO>>CC1(C)COC1.[H][H]  46.8 ± 0.2  126.7 ± 0.3